Isomers by computed energy, kJ/mol (gas phase, no zero-point energy; best shapes found; from a machine-learned potential, ±3 kJ/mol)

CC1NC(Cl)=C(N)BS1  0
CC1NC(Cl)=[B-](C=[NH2+])S1  57
C/C=[NH+]/C(Cl)=C(/N)B[S-]  72
C=CSB/C(N)=C(\N)Cl  81
C=CN/C(Cl)=C(/N)BS  85